Calculated start, saddle point and product (gas phase, no zero-point energy; ±2 kJ/mol)

C=C(CN)NCOCCC → C=NC(=C)CN.CCCO

Reactant (Å):
C -0.43 -0.33 2.76
C 0.50 -0.46 1.80
C 1.98 -0.30 2.06
N 2.29 -0.26 3.48
N 0.23 -0.69 0.46
C -1.13 -1.05 0.08
O -1.19 -1.37 -1.27
C -1.49 -0.29 -2.13
C -0.38 0.73 -2.29
C -0.76 1.78 -3.32
H -0.12 -0.05 3.75
H -1.48 -0.45 2.56
H 2.50 -1.10 1.52
H 2.31 0.64 1.61
H 3.27 -0.05 3.61
H 2.11 -1.16 3.91
H 0.90 -1.29 -0.00
H -1.47 -1.93 0.64
H -1.79 -0.21 0.32
H -2.40 0.21 -1.78
H -1.71 -0.74 -3.10
H 0.53 0.21 -2.60
H -0.16 1.20 -1.33
H 0.03 2.52 -3.44
H -0.95 1.33 -4.30
H -1.67 2.31 -3.03

Transition state (Å), 237 kJ/mol above it:
C -0.38 -0.54 3.13
C 0.41 -0.36 2.06
C 1.91 -0.55 2.12
N 2.40 -0.95 3.43
N 0.00 0.06 0.80
C -1.30 -0.20 0.43
O -0.88 -1.02 -0.93
C -1.18 -0.34 -2.18
C -0.29 0.88 -2.39
C -0.73 1.66 -3.62
H 0.05 -0.83 4.08
H -1.44 -0.33 3.10
H 2.17 -1.25 1.31
H 2.36 0.40 1.86
H 3.40 -0.97 3.43
H 2.09 -1.89 3.65
H 0.08 -0.72 -0.46
H -1.88 -0.91 1.02
H -1.90 0.61 0.01
H -2.23 -0.06 -2.14
H -1.04 -1.07 -2.97
H 0.74 0.54 -2.49
H -0.32 1.51 -1.50
H -0.06 2.49 -3.80
H -0.72 1.03 -4.51
H -1.73 2.05 -3.50

Product (Å), at 54 kJ/mol:
C -0.80 0.11 3.46
C -0.27 0.40 2.27
C 1.20 0.40 1.96
N 1.99 -0.13 3.06
N -1.05 0.82 1.17
C -2.01 0.07 0.80
O -0.85 -1.92 -1.39
C -0.77 -0.93 -2.40
C 0.41 -0.00 -2.23
C 0.44 1.07 -3.31
H -0.16 -0.13 4.29
H -1.86 0.18 3.62
H 1.33 -0.14 1.01
H 1.51 1.43 1.77
H 2.97 -0.04 2.85
H 1.80 -1.12 3.18
H -0.07 -2.47 -1.44
H -2.21 -0.89 1.28
H -2.64 0.38 -0.02
H -1.70 -0.36 -2.33
H -0.75 -1.39 -3.39
H 1.33 -0.59 -2.28
H 0.37 0.45 -1.24
H 1.31 1.71 -3.21
H 0.46 0.63 -4.31
H -0.45 1.71 -3.24

Bond lengths, start to saddle to product (Å; atoms in order): N5–H17 1.01, 1.48, 4.31; C6–O7 1.40, 1.63, 3.18; O7–H17 2.44, 1.12, 0.96


C=C(C)COC → C=C(C)C.C=O (loss of formaldehyde)

Reactant (Å):
C 1.38 -1.37 0.20
C 0.16 -0.91 -0.05
C -1.05 -1.30 0.75
C -0.09 0.04 -1.19
O -0.75 1.23 -0.78
C 0.08 2.05 0.02
H 1.57 -2.08 1.00
H 2.23 -1.06 -0.40
H -0.78 -1.96 1.57
H -1.78 -1.81 0.12
H -1.54 -0.42 1.16
H -0.77 -0.42 -1.91
H 0.85 0.28 -1.69
H -0.47 2.95 0.23
H 1.01 2.30 -0.51
H 0.35 1.56 0.96

Transition state (Å), 209 kJ/mol above it:
C 1.18 -0.55 0.49
C 0.02 -0.95 -0.18
C -1.18 -1.38 0.61
C -0.13 -0.39 -1.44
O -0.46 1.43 -0.93
C 0.34 1.87 -0.01
H 1.33 -0.83 1.53
H 2.10 -0.45 -0.09
H -0.94 -2.20 1.28
H -1.99 -1.70 -0.05
H -1.56 -0.55 1.21
H -1.05 -0.52 -2.00
H 0.75 -0.17 -2.03
H -0.14 2.28 0.89
H 1.25 2.40 -0.33
H 0.90 0.81 0.56

Product (Å), at 23 kJ/mol:
C 1.42 -0.50 0.84
C 0.22 -0.85 0.01
C -1.03 -1.15 0.78
C 0.26 -0.87 -1.32
O -1.49 2.73 -1.36
C -0.53 2.29 -0.79
H 1.66 -1.31 1.53
H 2.30 -0.32 0.22
H -0.87 -2.00 1.45
H -1.86 -1.39 0.11
H -1.32 -0.31 1.40
H -0.62 -1.12 -1.91
H 1.17 -0.66 -1.86
H -0.59 1.93 0.25
H 0.46 2.23 -1.28
H 1.23 0.38 1.44

Changing bonds at start, saddle and product (Å; atoms numbered as listed): C4–O5 1.42, 1.92, 4.01; C6–H16 1.09, 1.33, 3.43; C1–H16 3.19, 1.40, 1.09


FCC12C=C1CNS2 → C=NSC1(CF)C=C1

Reactant (Å):
F 1.92 1.39 0.59
C 0.62 1.84 0.41
C -0.26 0.73 -0.08
C -1.44 0.20 0.65
C -0.37 -0.57 0.64
C 0.30 -1.73 -0.00
N 0.02 -1.50 -1.43
S 0.02 0.20 -1.81
H 0.25 2.20 1.37
H 0.66 2.67 -0.30
H -2.50 0.27 0.77
H -0.09 -2.70 0.28
H 1.37 -1.69 0.17
H -0.93 -1.83 -1.62

Transition state (Å), 253 kJ/mol above it:
F 1.53 0.68 0.85
C 0.35 1.45 0.72
C -0.74 0.67 0.07
C -2.11 0.54 0.68
C -1.47 -0.55 0.98
C 1.36 -1.67 -0.82
N 0.21 -1.43 -1.31
S -0.47 0.25 -1.57
H 0.05 1.73 1.73
H 0.65 2.33 0.15
H -2.97 1.18 0.73
H 1.61 -2.68 -0.51
H 2.05 -0.85 -0.69
H -0.47 -2.18 -1.36

Product (Å), at 19 kJ/mol:
F 1.50 1.18 1.74
C 0.29 1.64 1.25
C -0.38 0.59 0.41
C -1.84 0.30 0.56
C -1.03 -0.60 1.03
C 1.04 -1.88 -2.21
N 0.50 -1.30 -1.21
S 0.44 0.38 -1.19
H -0.34 1.88 2.11
H 0.49 2.54 0.68
H -2.83 0.62 0.31
H 1.08 -2.96 -2.21
H 1.47 -1.35 -3.07
H -0.84 -1.56 1.46

Changing bonds at start, saddle and product (Å; atoms numbered as listed): C5–C6 1.49, 3.53, 4.05; N7–H14 1.01, 1.01, 3.00; C5–H14 2.64, 3.02, 1.07